Ring closure (ring of 4), calculated (electronic energies, gas phase; machine-learned potential, ±3 kJ/mol)

barrier, reaction energy in kJ/mol
C=CCC(Cl)=C=NC(=C)Cl>>C=CC/C(Cl)=C1/CC(Cl)=N1  146  -40
C=C1/C(=C/O)[O+](C)[BH2-]C1Br>>C[O+]1[BH2-][C@H](Br)C2=C1[C@@H](O)C2  186  82
C=C(N=O)NCC>>CCNC1=NOC1  171  5
C=C(SC)C(=C)C(=O)CC>>CCC(=O)C1=C(SC)CC1  171  3
C=C(C#N)C(=S)Br>>N#CC1=C(Br)SC1  126  5
N=C=C(/N=C/S)OCO>>N=C1C(OCO)=NC1S  79  -75